Calculated reaction energies (gas phase, electronic energies; relative to the pair in contact; products in contact; ±3 kJ/mol)

C=[NH2+:2].C[Si](C)(C)/[CH:1]=C\CCl → C=[NH:2].C[Si](C)(C)[CH2:1][CH+]CCl (hydrogen transfer between molecules): broken N2–H3; formed C1–H3; ΔE = 56 kJ/mol

C[Si:4](C)(/[CH:1]=[CH:2]\C[Cl:3])[CH3:5].[NH2+]=[CH2:6] → C[Si:4]1(C)[C@@H:1]([CH3:5])[C@@H:2]([CH2:6]N)C[Cl+:3]1 (two become one): broken Si4–C5; formed C1–C5, C2–C6, Cl3–Si4; ΔE = -107 kJ/mol

C=[NH2+:3].C[Si](C)(C)/[CH:1]=[CH:2]\CCl → C=[NH+:3][CH:1]([Si](C)(C)C)[CH2:2]CCl (addition): broken N3–H4; formed C1–N3, C2–H4; ΔE = -92 kJ/mol